Easiest reactions found, calculated (electronic energies, gas phase; reactants and products apart; closed-shell steps only)

reactant: CNCNCO
product: C=O.CNCN
barrier: 1.76 ± 0.02 eV
reaction energy: 0.73 ± 0.02 eV

reactant: CNCNCO
product: C=NCNC.O
barrier: 2.40 ± 0.02 eV
reaction energy: 0.48 ± 0.02 eV

reactant: CNCNCO
product: CNCNC=O.[H][H]
barrier: 3.33 ± 0.02 eV
reaction energy: 0.26 ± 0.02 eV

reactant: CC1=C=CCC(CF)C1
product: C=CC#CC.C=CCF
barrier: 2.00 ± 0.03 eV
reaction energy: 0.76 ± 0.03 eV

reactant: CC1=C=CCC(CF)C1
product: C=C(CF)CC=C=CC
barrier: 2.47 ± 0.03 eV
reaction energy: -0.23 ± 0.03 eV

reactant: C=C/N=C(/C)F.O=C1N2NC12Cl
product: C/C(F)=N/[C@H]1CC(=O)[C@@]2(Cl)NN12
barrier: 1.20 ± 0.10 eV
reaction energy: -2.79 ± 0.04 eV

reactant: SC/C(Br)=C1/CCN1
product: C=C(Br)C1=NCC1.S
barrier: 1.51 ± 0.02 eV
reaction energy: 0.74 ± 0.02 eV

reactant: SC/C(Br)=C1/CCN1
product: SCC(Br)C1=NCC1
barrier: 1.75 ± 0.02 eV
reaction energy: -0.23 ± 0.02 eV

reactant: SC/C(Br)=C1/CCN1
product: Br.SC=C=C1CCN1
barrier: 2.98 ± 0.02 eV
reaction energy: 1.49 ± 0.03 eV

reactant: CPC(C)(O)CC(=O)S
product: CPC(C)(O)CC(O)=S
barrier: 1.46 ± 0.03 eV
reaction energy: 0.11 ± 0.03 eV

reactant: CPC(C)(O)CC(=O)S
product: C=C(O)S.CPC(C)=O
barrier: 1.76 ± 0.03 eV
reaction energy: 1.25 ± 0.03 eV

reactant: CPC(C)(O)CC(=O)S
product: C/P=C(\C)CC(=O)S.O
barrier: 2.59 ± 0.03 eV
reaction energy: 0.51 ± 0.03 eV

reactant: CPC(C)(O)CC(=O)S
product: C/P=C(/C)CC(=O)S.O
barrier: 2.71 ± 0.03 eV
reaction energy: 0.52 ± 0.03 eV

reactant: CPC(C)(O)CC(=O)S
product: CPC(C)(O)/C=C(/O)S
barrier: 2.96 ± 0.03 eV
reaction energy: 0.91 ± 0.03 eV

reactant: CPC(C)(O)CC(=O)S
product: C=C(CC(=O)S)PC.O
barrier: 3.04 ± 0.03 eV
reaction energy: 0.70 ± 0.03 eV

reactant: CPC(C)(O)CC(=O)S
product: CPC(C)(C)O.O=C=S
barrier: 3.20 ± 0.03 eV
reaction energy: -0.28 ± 0.03 eV

reactant: CPC(C)(O)CC(=O)S
product: CC(=O)CC(=O)S.CP
barrier: 3.28 ± 0.03 eV
reaction energy: 0.58 ± 0.03 eV

reactant: N=C=C1NO1.ON1C=C1
product: ON1[C@H]2N[C][C@@]3(NO3)[C@H]21
barrier: 0.19 ± 0.03 eV
reaction energy: -2.60 ± 0.03 eV

reactant: N=C=C1NO1.ON1C=C1
product: [NH-]/C(=C1\NO1)C1C=[N+]1O
barrier: 0.36 ± 0.03 eV
reaction energy: -0.59 ± 0.09 eV

reactant: N=C=C1NO1.ON1C=C1
product: [NH-]/C(=C1/NO1)C1C=[N+]1O
barrier: 0.52 ± 0.03 eV
reaction energy: -0.67 ± 0.09 eV

reactant: C=CC1CCP1.CNC1CSN1
product: CN(CC[C@H]1CCP1)[C@@H]1CSN1
barrier: 3.41 ± 0.04 eV
reaction energy: -0.80 ± 0.04 eV

reactant: CCC(C)(F)COC
product: CC/C(C)=C\OC.F
barrier: 2.57 ± 0.02 eV
reaction energy: 0.65 ± 0.03 eV

reactant: CCC(C)(F)COC
product: CC/C(C)=C/OC.F
barrier: 2.57 ± 0.02 eV
reaction energy: 0.65 ± 0.03 eV

reactant: CCC(C)(F)COC
product: C=C(CC)COC.F
barrier: 2.59 ± 0.02 eV
reaction energy: 0.79 ± 0.03 eV

reactant: CCC(C)(F)COC
product: C/C=C(\C)COC.F
barrier: 2.61 ± 0.02 eV
reaction energy: 0.72 ± 0.02 eV

reactant: CCC(C)(F)COC
product: CCC1(C)COC1.F
barrier: 3.87 ± 0.02 eV
reaction energy: 0.77 ± 0.02 eV

reactant: CN[C@H](F)[C@@H](F)CO
product: C/N=C/C(F)CO.F
barrier: 1.85 ± 0.02 eV
reaction energy: 0.61 ± 0.02 eV

reactant: C=N/C=C\C(SN)C(C)C
product: C=CC.C=NC/C=C\SN
barrier: 3.04 ± 0.03 eV
reaction energy: 1.29 ± 0.03 eV

reactant: C=N/C=C\C(SN)C(C)C
product: C=N[C@H]1C[C@H](C(C)C)SN1
barrier: 4.00 ± 0.03 eV
reaction energy: -0.52 ± 0.03 eV

reactant: CC[C@H](C)NO[C@@](C)(N)O
product: CCC(C)NOC(C)=N.O
barrier: 2.35 ± 0.03 eV
reaction energy: 0.48 ± 0.03 eV

reactant: CC[C@H](C)NO[C@@](C)(N)O
product: CC(N)(O)O.CCC(C)=N
barrier: 2.81 ± 0.03 eV
reaction energy: -1.02 ± 0.03 eV

reactant: CC[C@H](C)NO[C@@](C)(N)O
product: CC[C@@](C)(N)O[C@@](C)(N)O
barrier: 2.96 ± 0.03 eV
reaction energy: -1.40 ± 0.03 eV

reactant: C=CCCN(C)OC
product: C=CCCN=C.CO
barrier: 2.54 ± 0.02 eV
reaction energy: -0.66 ± 0.02 eV

reactant: C=CCCN(C)OC
product: C=CC/C=N/C.CO
barrier: 2.55 ± 0.02 eV
reaction energy: -0.80 ± 0.02 eV

reactant: C=CCCN(C)OC
product: C=CC/C=N\C.CO
barrier: 2.62 ± 0.02 eV
reaction energy: -0.65 ± 0.03 eV

reactant: C=CCCN(C)OC
product: CON1CCC(C)C1
barrier: 4.23 ± 0.03 eV
reaction energy: -0.77 ± 0.02 eV